Calculated reactions, lowest barriers found (gas phase, no zero-point energy; products apart; closed-shell steps only; from a machine-learned potential)

product, reaction energy, barrier (eV)

C=CCC(=O)OC(C)CC1CC1
C/C=C\C1CC1.C=CCC(=O)O	+0.74 ± 0.02	2.18 ± 0.02
C=CCC(=O)O.C=CCC1CC1	+0.84 ± 0.02	2.25 ± 0.02
C/C=C/C1CC1.C=CCC(=O)O	+0.70 ± 0.02	2.89 ± 0.02
C=CCC(=O)OC(C)/C=C\CC	-0.26 ± 0.02	3.48 ± 0.09


C#CCCC(C)OC(C)=O
C#CCCC=C.CC(=O)O	+0.84 ± 0.02	2.28 ± 0.02  (loss of acetic acid)
C#CC/C=C\C.CC(=O)O	+0.84 ± 0.02	2.35 ± 0.02  (loss of acetic acid)
C[C@H]1CC=C=C[C@](C)(O)O1	+0.91 ± 0.02	2.63 ± 0.02
C#CCCC(C)OC(=C)O	+1.15 ± 0.02	3.27 ± 0.02  ([1,3] hydrogen shift)


CC1(F)CNCC[SiH2]1
C[C@H]1CNCC[Si@H]1F	-2.29 ± 0.02	1.77 ± 0.03
C=C1CNCC[SiH2]1.F	+0.58 ± 0.02	2.46 ± 0.02  (loss of hydrogen fluoride)
C=C[SiH2]C(C)(F)CN	+0.59 ± 0.02	2.79 ± 0.02
CC1=[SiH]CCNC1.F	+1.43 ± 0.02	3.20 ± 0.02  (loss of hydrogen fluoride)


CCC(C)(S)CO
C=C(CC)CO.S	+0.99 ± 0.02	2.65 ± 0.02  (loss of hydrogen sulfide)
C/C=C(/C)CO.S	+0.96 ± 0.02	2.72 ± 0.02  (loss of hydrogen sulfide)
C/C=C(\C)CO.S	+0.92 ± 0.02	3.05 ± 0.02  (loss of hydrogen sulfide)
CC.CC(=S)CO	+0.78 ± 0.02	3.18 ± 0.02  (loss of ethane)
CCC(C)=S.CO	+0.97 ± 0.02	3.39 ± 0.02  (loss of methanol)
C=C(C)CC.OS	+1.50 ± 0.02	3.61 ± 0.09
C.CCC(=S)CO	+0.68 ± 0.02	3.88 ± 0.09  (loss of methane)
C=O.CCC(C)S	+0.91 ± 0.02	4.03 ± 0.02  (loss of formaldehyde)